Calculated relative energies of isomers, kcal/mol (gas phase, no zero-point energy; best shapes found; ±0.7 kcal/mol)

| isomer | energy |
|---|---|
| CC/C(Br)=N/N=C/SC | 0.0 |
| CC/C(Br)=N\N=C/SC | 4.3 |
| CC[C@@]1(Br)N=N[C@@H]1SC | 20.0 |

---

| isomer | energy |
|---|---|
| C/N=C/[C@@H]1C[C@@](C)(F)NCN1 | 0.0 |
| CNCC1=CC(C)(F)NCN1 | 1.7 |
| CN/C=C1\CC(C)(F)NCN1 | 5.3 |
| C=NC(C)(F)C/C(N)=C\NC | 16.8 |
| CN[C@@H]1N[C@]12CN[C@](C)(F)C2 | 17.1 |

---

| isomer | energy |
|---|---|
| CC(C)COC[S+]1[BH2-]S1 | 0.0 |
| CC(C)CO/C=[S+]/[BH2-]S | 2.3 |
| CC(C)CO/C=[S+]\[BH2-]S | 5.5 |

---

| isomer | energy |
|---|---|
| CCB(C/C(C)=C\Cl)C(C)N | 0.0 |
| C=C(CCl)CB(CC)C(C)N | 3.5 |
| CCB(C[C@@H]1C[C@@H]1Cl)[C@@H](C)N | 12.3 |
| CC[B-]1(CC2CC2Cl)CC1[NH3+] | 42.6 |

---

| isomer | energy |
|---|---|
| CC[C@@H]1P2CN=C[C@]12C | 0.0 |
| CCC1N=CC(C)=CP1 | 3.6 |
| CC[C@@H]1P=CN=C[C@H]1C | 4.5 |
| CCC1PC=NC=C1C | 5.0 |
| C=C1C=NCPC1CC | 7.2 |
| CC[C@@H]1PC=N[C@@H]2C[C@H]12 | 17.5 |
| CC/C=C(C)/C=N/C=P | 20.1 |
| CC/C=C(C)/C=N\C=P | 25.4 |

---

| isomer | energy |
|---|---|
| CCCC(=S)SCC(C)=O | 0.0 |
| CC/C=C(/S)SCC(C)=O | 12.0 |
| C=C1CSC(S)(CCC)O1 | 12.4 |
| C=C(C)OSC(=S)CCC | 28.0 |